Calculated barriers for different R in [R]NC(=O)NB(O)O ([1,3] hydrogen shift) (gas phase, electronic energies; closed-shell steps only; lowest routes found; machine-learned potential, ±0.7 kcal/mol)

R = methoxymethyl: COCNC(=O)NB(O)O → COC/N=C(\[O-])[NH2+]B(O)O

barrier, reaction energy (kcal/mol)
R = 4-chlorophenyl, 56.2, 37.7
R = trifluoromethyl, 57.5, 35.4
R = aminomethyl, 61.0, 40.4
R = H, 61.2, 41.0
R = methoxymethyl, 61.4, 43.4